[R]CBr with boron trifluoride: calculated barriers for 6 substituents R (electronic energies, gas phase; reactants and products apart; closed-shell steps only; lowest routes found; ±3 kJ/mol)

R = silyl: FB(F)F.[SiH3]CBr → F.FB(F)C([SiH3])Br

| R | barrier (kJ/mol) | reaction energy (kJ/mol) |
|---|---|---|
| fluoromethyl | 283 | 136 |
| H | 267 | 136 |
| silyl | 253 | 128 |
| carboxymethyl | 273 | 138 |
| acetoxy | 279 | 142 |
| trimethylsilyl | 239 | 122 |